Isomers by computed energy, eV (gas phase, electronic energies; best shapes found)

C[C@H]1C[C@@H](C)C(=O)O1 < C[C@H]1C[C@H](C)C(=O)O1 < CC1CCCOC1=O < C=CCC(C)C(=O)O < CC1C=CCC1(O)O < C=CCC(C)=C(O)O < C[C@H]1C[C@@H]2C[C@@]1(O)O2 < C=CCO/C(O)=C\C
0.00, 0.03 ± 0.01, 0.30 ± 0.01, 0.53 ± 0.01, 0.87 ± 0.01, 1.58 ± 0.01, 1.61 ± 0.01, 2.22 ± 0.01

---

C=C1C[C@](C)(O)[C@H](C)N1 < C=C(CC(C)=O)NCC ≈ C=C(C)NC(C)C(C)=O < C=CC(C)(O)CC(C)=N < CC1=[NH+][C-](C)C(C)(O)C1 < C=C1C[C@](C)(O)[C@H]([CH2-])[NH2+]1
0.00, 0.23 ± 0.03, 0.23 ± 0.03, 0.42 ± 0.03, 1.48 ± 0.03, 3.03 ± 0.03

---

CCCS/C(=C\C=P)C1=CB1 < CCCS/C(=C/C=P)C1=CB1 < CCCSC(=C=CP)C1=CB1 < CCCSC1=C(C=P)C12BC2
0.00, 0.05 ± 0.03, 0.76 ± 0.03, 2.17 ± 0.04

---

CC[SiH](C=N)NC < CNC(C)[SiH2]C=N < C[C@H]1[SiH2][C@H](N)N1C < [CH]N[SiH2]C(C)NC
0.00, 1.28 ± 0.02, 1.40 ± 0.02, 2.29 ± 0.02